[1,3] hydrogen shift: 6 computed examples (gas phase, no zero-point energy; closed-shell steps only; ±0.02 eV)

reaction energy in eV
C=C(NCC)O/C=C/[SiH3] → CC/N=C(/C)O/C=C/[SiH3]: -0.35
CC(C)CC(=S)Cl → CC(C)/C=C(\S)Cl: 0.29
CC(=O)OCCBr → C=C(O)OCCBr: 1.19
CC(=O)OCCC(C)(C)C → C=C(O)OCCC(C)(C)C: 1.12
CC(=O)[B-]1(CO)[NH2+]O1 → C=C(O)[B-]1(CO)[NH2+]O1: 0.33
CCN1CC=C(S)CO1 → CCN1CCC(=S)CO1: -0.08